Loss of ketene, calculated barrier and reaction energy (gas phase, no zero-point energy; products apart; closed-shell steps only; from a machine-learned potential, ±0.02 eV)

barrier, reaction energy in eV
C#COC(N)C=C → C=C=CN.C=C=O: 1.40, 0.01
C=COC=C=C(C)[SiH3] → C#CC(C)[SiH3].C=C=O: 2.33, 0.27
CC(=O)O/C=C/C#N → C=C=O.N#C/C=C/O: 2.85, 1.53
CC(=O)N/C=C\C#N → C=C=O.N#CCC=N: 3.49, 1.95
CC(=O)C(Cl)c1ccccc1 → C=C=O.Cl/C=C1\C=CC=CC1: 3.55, 2.50